[1,5] hydrogen shift, calculated reaction energy (gas phase, no zero-point energy; closed-shell steps only; ±0.6 kcal/mol)

reaction energy in kcal/mol
Cc1cccc(S)c1 | CC1=CC(=S)C=CC1 | 18.5
CC1=C/C(=C/Cl)C1 | C=C1C=C(CCl)C1 | 2.6
C=C=C(N)P(C)CS | C=CC(=[NH2+])P(C)C[S-] | 15.5
CC(C)=C(Br)C#COC=O | C=C(C)C(Br)=C=COC=O | -8.9
C/C=C\C(C)=C=N | CC/C=C(\C)C#N | -26.5
CN(C)Cc1cccc(Br)c1 | CN(C)CC1=C=CC=C(Br)C1 | 74.8